Easiest computed reactions found for CC(=O)O/C=C/N(C)C, by partner (electronic energies, gas phase; reactants and products apart; machine-learned potential)

barrier and reaction energy in kcal/mol
hydrogen bromide → CC(=O)OCC(Br)N(C)C   3.3 ± 0.7   -24.4 ± 0.7
dimethylborane → CB(C)C(COC(C)=O)N(C)C   9.6 ± 0.9   -28.8 ± 0.8
formic acid → CC(=O)OCC(OC=O)N(C)C   11.1 ± 0.8   -17.4 ± 0.8
cyclopentadiene → CC(=O)O[C@@H]1[C@@H](N(C)C)[C@@H]2C=C[C@H]1C2   22.2 ± 1.0   -27.4 ± 1.0
imidazole → CC(=O)O[C@@H]1[C@@H](N(C)C)[C@H]2C=N[C@@H]1N2   29.2 ± 1.0   -2.6 ± 1.0
pyridine → CC(=O)O[C@@H]1[C@@H](N(C)C)[C@H]2C=C[C@@H]1N=C2   31.2 ± 1.1   -3.2 ± 1.1
silane → CC(O[SiH3])O/C=C/N(C)C   40.8 ± 0.7   -24.9 ± 0.7
methanol → CN(C)/C=C/O.COC(C)=O   43.5 ± 0.8   -2.0 ± 0.8
methanethiol → CSC(CN(C)C)OC(C)=O   52.8 ± 2.1   -20.2 ± 0.8